Calculated reaction energies (electronic energies, gas phase; reactants and products apart; from a machine-learned potential, ±0.7 kcal/mol)

Reactant: CN=C=CCC(C)(C)CO
Product: C/N=C1/CCC(C)(C)CO1
Reaction energy: -29 kcal/mol

Reactant: CN=C=CCC(C)(C)CO
Product: C/N=C/C1CC(C)(C)CO1
Reaction energy: -17 kcal/mol

Reactant: CN=C=CCC(C)(C)CO
Product: C=C(C)CO.C=C/C=N\C
Reaction energy: +19 kcal/mol

Reactant: CN=C=CCC(C)(C)CO
Product: CNC1=CCC(C)(CO)C1
Reaction energy: -23 kcal/mol

Reactant: CN=C=CCC(C)(C)CO
Product: C=C(C)CC=C=NC.CO
Reaction energy: +27 kcal/mol

Reactant: CN=C=CCC(C)(C)CO
Product: C=O.CN=C=CCC(C)C
Reaction energy: +21 kcal/mol

Reactant: CON1C=CO1
Product: CO/N=C/C=O
Reaction energy: -61 kcal/mol

Reactant: CON1C=CO1
Product: C1=NOC1.C=O
Reaction energy: -25 kcal/mol

Reactant: CC(C)(CC(O)O)NS
Product: CC(C)(CC=O)NS.O
Reaction energy: +12 kcal/mol

Reactant: CC(C)(CC(O)O)NS
Product: CC(C)(/C=C/O)NS.O
Reaction energy: +20 kcal/mol

Reactant: CC(C)(CC(O)O)NS
Product: CC(C)(C)NS.O=CO
Reaction energy: +2 kcal/mol

Reactant: CC(C)(CC(O)O)NS
Product: C.C/C(CC(O)O)=N\S
Reaction energy: +11 kcal/mol

Reactant: CC(C)(CC(O)O)NS
Product: CC(C)=NS.CC(O)O
Reaction energy: +13 kcal/mol

Reactant: C=C=C=C[SiH3].O=C=C/C=C/Cl
Product: O=C1C=CC(Cl)C(=C=C[SiH3])C1
Reaction energy: -61 kcal/mol

Reactant: C=C=C=C[SiH3].O=C=C/C=C/Cl
Product: C=C=C1[C@H]([SiH3])C(=O)C=C[C@@H]1Cl
Reaction energy: -58 kcal/mol

Reactant: C=C=C=C[SiH3].O=C=C/C=C/Cl
Product: C=C=C1[C@H]([SiH3])C(=O)C=C[C@H]1Cl
Reaction energy: -56 kcal/mol